Lowest calculated barriers found (gas phase, electronic energies; relative to separate molecules; products apart, ions in contact)

Reactant: B[C@@]1(OC=S)CN[C@H](O)C1
Product: BC(CN)(CC=O)OC=S
Barrier: 41.7 ± 0.7 kcal/mol
Reaction energy: 9.5 ± 0.7 kcal/mol

Reactant: B[C@@]1(OC=S)CN[C@H](O)C1
Product: O/C=[NH+]\CC1(OC=S)[BH2-]C1
Barrier: 42.6 ± 0.7 kcal/mol
Reaction energy: 26.6 ± 0.7 kcal/mol

Reactant: B[C@@]1(OC=S)CN[C@H](O)C1
Product: BC1(OC=S)CC=NC1.O
Barrier: 55.6 ± 0.7 kcal/mol
Reaction energy: 9.3 ± 0.7 kcal/mol

Reactant: N#C/C=N\O
Product: N=C=CN=O
Barrier: 43.2 ± 0.4 kcal/mol
Reaction energy: 33.0 ± 0.4 kcal/mol

Reactant: N#C/C=N\O
Product: N#C/C=[NH+]\[O-]
Barrier: 58.3 ± 0.4 kcal/mol
Reaction energy: 10.4 ± 0.4 kcal/mol

Reactant: N#C/C=N\O
Product: C#N.N#CO
Barrier: 66.5 ± 0.3 kcal/mol
Reaction energy: -11.3 ± 0.3 kcal/mol

Reactant: N#C/C=N\O
Product: N#C[C]NO
Barrier: 77.1 ± 0.3 kcal/mol
Reaction energy: 33.8 ± 0.3 kcal/mol

Reactant: O=C1C=C(S)C(=O)O1.O=CO
Product: O=COC1(O)OC(=O)C=C1S
Barrier: 17.7 ± 0.8 kcal/mol
Reaction energy: 0.6 ± 0.8 kcal/mol

Reactant: O=C1C=C(S)C(=O)O1.O=CO
Product: O=C1OC(=O)C(C(O)O)C1=S
Barrier: 29.1 ± 0.8 kcal/mol
Reaction energy: 4.2 ± 0.8 kcal/mol

Reactant: O=C1C=C(S)C(=O)O1.O=CO
Product: O=C1C=C(SC(O)O)C(=O)O1
Barrier: 34.3 ± 0.8 kcal/mol
Reaction energy: 1.9 ± 0.8 kcal/mol

Reactant: O=C1C=C(S)C(=O)O1.O=CO
Product: O=COC1(S)CC(=O)OC1=O
Barrier: 37.2 ± 0.8 kcal/mol
Reaction energy: -5.0 ± 0.8 kcal/mol

Reactant: O=C1C=C(S)C(=O)O1.O=CO
Product: O=COC(=O)/C=C(/S)C(=O)O
Barrier: 42.1 ± 0.8 kcal/mol
Reaction energy: 8.0 ± 0.8 kcal/mol

Reactant: C=CC1=CC(=O)OC1=O.CN
Product: C/C=C1\C=C([O-])OC1=O.C=[NH2+]
Barrier: 33.0 ± 0.8 kcal/mol
Reaction energy: 32.1 ± 0.8 kcal/mol

Reactant: C=CC1=CC(=O)OC1=O.CN
Product: C=C[C@@H]1C(=O)OC(=O)[C@H]1NC
Barrier: 37.8 ± 0.8 kcal/mol
Reaction energy: -11.5 ± 0.8 kcal/mol

Reactant: C=CC1=CC(=O)OC1=O.CN
Product: C/C=C1\C(=O)OC(=O)C1NC
Barrier: 49.9 ± 0.8 kcal/mol
Reaction energy: -16.7 ± 0.8 kcal/mol